Calculated barriers (gas phase, no zero-point energy; closed-shell steps only; from a machine-learned potential, ±0.6 kcal/mol)

# FC(Cl)(Br)C1=C(S)N1
- N=C([C]S)C(F)(Cl)Br: barrier 11.0 kcal/mol  (ring opening)
- Br.F/C(Cl)=C1N=C\1S: barrier 17.4 kcal/mol  (loss of hydrogen bromide)
- Br.F/C(Cl)=C1/NC1=S: barrier 21.9 kcal/mol  (loss of hydrogen bromide)
- Cl.F/C(Br)=C1N=C/1S: barrier 26.2 kcal/mol  (loss of hydrogen chloride)
# CCN(CCCl)OC
- CC/N=C\CCl.CO: barrier 58.3 kcal/mol  (loss of methanol)
- C/C=N/CCCl.CO: barrier 59.6 kcal/mol  (loss of methanol)
- C/C=N\CCCl.CO: barrier 60.5 kcal/mol  (loss of methanol)
- C=CN(CC)OC.Cl: barrier 62.5 kcal/mol  (loss of hydrogen chloride)
- C=C.CONCCCl: barrier 78.3 kcal/mol  (loss of ethylene)
# CC#CC(C)C(C)(CO)CO
- C/C=C1/OC[C@](C)(CO)[C@H]1C: barrier 66.3 kcal/mol
- C=O.CC#C[C@H](C)[C@H](C)CO: barrier 99.6 kcal/mol  (loss of formaldehyde)
# C/C(=C/O)C(=S)COC(C)F
- C=COCC(=S)/C(C)=C\O.F: barrier 57.7 kcal/mol  (loss of hydrogen fluoride)